Calculated reactions, lowest barriers found (electronic energies, gas phase; relative to the pair in contact; products in contact; from a machine-learned potential, ±3 kJ/mol)

reaction, reaction energy, barrier (kJ/mol)
C=[N+]([O-])[O-].CS(=O)(=O)Cl >> C=[N+]([O-])OS(C)(=O)=O.[Cl-]  -68  26
C=[N+]([O-])[O-].CS(=O)(=O)Cl >> C=S(=O)([O-])Cl.C=[N+]([O-])O  +35  39